Calculated reactions, lowest barriers found (gas phase, no zero-point energy; reactants and products apart)

Start: NO.O=C(F)CCO
→ F.NOC(=O)CCO: ΔE -0.27 ± 0.02 eV, barrier 1.32 ± 0.02 eV


Start: CN(C)CC(=O)F.NO
→ CN(C)CC(=O)[NH2+][O-].F: ΔE +0.99 ± 0.03 eV, barrier 0.76 ± 0.03 eV
→ CN(C)CC(=O)ON.F: ΔE -0.34 ± 0.03 eV, barrier 1.32 ± 0.03 eV
→ CN(C)CC(O)(F)NO: ΔE -0.41 ± 0.03 eV, barrier 1.54 ± 0.03 eV  (addition)
→ CN(C)CC(O)(F)ON: ΔE -0.48 ± 0.03 eV, barrier 1.56 ± 0.03 eV  (addition)
→ CN(C)C.NOC(=O)F: ΔE -0.06 ± 0.03 eV, barrier 3.30 ± 0.03 eV


Start: NO.O=C(F)CB(O)O
→ F.NOC(=O)CB(O)O: ΔE -0.33 ± 0.03 eV, barrier 1.27 ± 0.03 eV
→ NOC(O)(F)CB(O)O: ΔE -0.41 ± 0.03 eV, barrier 1.49 ± 0.03 eV  (addition)


Start: NO.O=C(F)CS
→ F.O=C(CS)NO: ΔE -0.43 ± 0.02 eV, barrier 0.73 ± 0.02 eV
→ ONC(O)(F)CS: ΔE -0.53 ± 0.02 eV, barrier 1.28 ± 0.02 eV  (addition)
→ F.NOC(=O)CS: ΔE -0.38 ± 0.02 eV, barrier 1.36 ± 0.02 eV
→ NOC(O)(F)CS: ΔE -0.50 ± 0.02 eV, barrier 1.59 ± 0.02 eV  (addition)


Start: C=CCC(=O)F.NO
→ C=CCC(=O)NO.F: ΔE -0.35 ± 0.02 eV, barrier 0.93 ± 0.02 eV
→ C=CCC(=O)ON.F: ΔE -0.34 ± 0.02 eV, barrier 1.22 ± 0.02 eV
→ C=CCC(O)(F)NO: ΔE -0.43 ± 0.02 eV, barrier 1.35 ± 0.03 eV  (addition)
→ C=CCC(O)(F)ON: ΔE -0.46 ± 0.02 eV, barrier 1.68 ± 0.03 eV  (addition)
→ NOCCCC(=O)F: ΔE -0.79 ± 0.02 eV, barrier 2.43 ± 0.02 eV  (addition)


Start: C=CCC(=O)F.c1c[nH]cn1
→ O=C(F)C[C@H]1C[C@@H]2C=N[C@H]1N2: ΔE -0.36 ± 0.03 eV, barrier 1.24 ± 0.03 eV  ([4+2] cycloaddition)
→ C=C/C=C(\F)OC1CN=CN1: ΔE +0.89 ± 0.03 eV, barrier 1.92 ± 0.03 eV  (addition)
→ C[C@H](CC(=O)F)[C@H]1C=NC=N1: ΔE -0.52 ± 0.03 eV, barrier 2.01 ± 0.03 eV  (addition)
→ C=CCC(O)(F)n1ccnc1: ΔE -0.21 ± 0.03 eV, barrier 2.29 ± 0.03 eV  (addition)
→ CC(CC(=O)F)C1N=CC=N1: ΔE -0.56 ± 0.03 eV, barrier 2.35 ± 0.03 eV  (addition)
→ O=C(F)C/C=C\C1N=CCN1: ΔE +0.15 ± 0.03 eV, barrier 2.64 ± 0.03 eV  (addition)


Start: O=C(F)CCF.c1c[nH]cn1
→ FCC[C@]1(F)O[C@@H]2N=C[C@H]1N2: ΔE +0.80 ± 0.03 eV, barrier 1.38 ± 0.03 eV  ([4+2] cycloaddition)
→ FCC[C@]1(F)O[C@@H]2C=N[C@H]1N2: ΔE +0.90 ± 0.03 eV, barrier 1.57 ± 0.03 eV  ([4+2] cycloaddition)
→ F.O=C(CCF)n1ccnc1: ΔE -0.06 ± 0.03 eV, barrier 2.01 ± 0.03 eV
→ O[C@](F)(CCF)[C@H]1C=NC=N1: ΔE +0.41 ± 0.03 eV, barrier 2.08 ± 0.03 eV  (addition)
→ OC(F)(CCF)n1ccnc1: ΔE -0.21 ± 0.03 eV, barrier 2.39 ± 0.03 eV  (addition)


Start: CS(=O)CC(=O)F.c1c[nH]cn1
→ CS(=O)/C=C(\O)F.c1c[nH]cn1: ΔE +0.51 ± 0.04 eV, barrier 1.20 ± 0.04 eV  (hydrogen shift, carried by another molecule)
→ CS(=O)CC(O)(F)n1ccnc1: ΔE -0.18 ± 0.04 eV, barrier 2.37 ± 0.04 eV  (addition)
→ [CH2-][S+](CC(=O)F)OC1CNC=N1: ΔE +1.32 ± 0.04 eV, barrier 2.83 ± 0.04 eV  (addition)


Start: C=CC(=C)C.O=C(F)CC(F)F
→ CC1=CCOC(F)(CC(F)F)C1: ΔE -0.80 ± 0.04 eV, barrier 1.30 ± 0.04 eV  ([4+2] cycloaddition)
→ C=CC(C)CO/C(F)=C/C(F)F: ΔE +0.51 ± 0.04 eV, barrier 2.31 ± 0.04 eV  (addition)
→ C=CC(=C)COC(F)CC(F)F: ΔE +0.22 ± 0.04 eV, barrier 2.40 ± 0.04 eV  (addition)
→ CC(C)=CCC(F)(F)CC(=O)F: ΔE -1.15 ± 0.04 eV, barrier 2.43 ± 0.10 eV  (addition)
→ C/C=C(/C)CC(F)(F)CC(=O)F: ΔE -1.07 ± 0.04 eV, barrier 2.60 ± 0.10 eV  (addition)
→ C=CC(C)(C)C(C(=O)F)C(F)F: ΔE -0.74 ± 0.04 eV, barrier 2.71 ± 0.09 eV  (addition)


Start: C=CC(=C)C.O=C(F)CCl
→ CC1=CCOC(F)(CCl)C1: ΔE -0.89 ± 0.03 eV, barrier 1.16 ± 0.03 eV  ([4+2] cycloaddition)
→ C=CC(C)(C)O/C(F)=C/Cl: ΔE +0.45 ± 0.03 eV, barrier 1.68 ± 0.03 eV  (addition)
→ C=C(C)C(C)O/C(F)=C/Cl: ΔE +0.39 ± 0.03 eV, barrier 1.74 ± 0.03 eV  (addition)
→ C/C=C(/C)CC(Cl)C(=O)F: ΔE -1.01 ± 0.03 eV, barrier 1.87 ± 0.03 eV  (addition)
→ C=C(C)CCO/C(F)=C/Cl: ΔE +0.49 ± 0.03 eV, barrier 2.06 ± 0.03 eV  (addition)
→ C/C(=C/CF)CC(=O)CCl: ΔE -0.34 ± 0.03 eV, barrier 2.07 ± 0.04 eV


Start: C=C(C)CC(=O)F.C=CC(=C)C
→ CC1=CCCC(C)(CC(=O)F)C1: ΔE -1.86 ± 0.04 eV, barrier 1.12 ± 0.04 eV  ([4+2] cycloaddition)
→ C=C(CCC=C(C)C)CC(=O)F: ΔE -0.86 ± 0.04 eV, barrier 2.23 ± 0.09 eV  (addition)


Start: C=CC(=C)C.O=C(F)CC1CO1
→ CC1=CCO[C@](F)(C[C@H]2CO2)C1: ΔE -0.73 ± 0.04 eV, barrier 1.37 ± 0.04 eV  ([4+2] cycloaddition)
→ C=C(C)[C@H](C)O/C(F)=C\[C@@H]1CO1: ΔE +0.37 ± 0.04 eV, barrier 1.84 ± 0.04 eV  (addition)
→ C=C=C(C)C[C@](O)(F)C[C@@H]1CO1: ΔE +0.23 ± 0.04 eV, barrier 2.16 ± 0.04 eV  (addition)